Calculated barriers for different R in [R]CC(O)(OC)OC (loss of methanol) (gas phase, no zero-point energy; products apart; lowest routes found; machine-learned potential)

R = fluoromethyl: COC(O)(CCF)OC → CO.COC(=O)CCF

| R | barrier (kcal/mol) | reaction energy (kcal/mol) |
|---|---|---|
| vinyl | 38.0 ± 0.4 | -0.2 ± 0.4 |
| H | 38.1 ± 0.3 | -0.9 ± 0.3 |
| fluoromethyl | 38.9 ± 0.6 | 0.0 ± 0.6 |
| 4-pyridyl | 39.3 ± 0.9 | 0.3 ± 0.9 |
| 2-hydroxyethyl | 39.5 ± 0.4 | -2.6 ± 0.4 |